Lowest calculated barriers found (electronic energies, gas phase; products apart; from a machine-learned potential)

reaction, barrier, reaction energy (kcal/mol)
C=NSCC#N -> C=C=NCN=S | 44.3 ± 0.4 | 42.8 ± 2.0
C=NSCC#N -> C=N.N#CC=S | 47.6 ± 0.4 | 20.3 ± 0.4
C=CN(Br)N1C=NC(F)=NO1 -> C=CN(Br)/N=C/N=C(/F)N=O | 5.3 ± 0.8 | -6.0 ± 2.1
C=CN(Br)N1C=NC(F)=NO1 -> FC1=N[C@@H]2C[C@@H]3N1ON2N3Br | 33.5 ± 0.8 | -4.1 ± 0.8
C=CN(Br)N1C=NC(F)=NO1 -> O=N/C=N\C(F)=N/C/C=N/Br | 43.4 ± 2.2 | -32.2 ± 2.1
C=CC(=C=C(C)O)CC -> CCC1=CC/C1=C(\C)O | 38.3 ± 0.4 | -5.9 ± 0.4
C=CC(=C=C(C)O)CC -> CCC1=C(C(C)=O)C1C | 43.4 ± 0.4 | 5.5 ± 0.4
C=CC(=C=C(C)O)CC -> C=C/C(=C\C(C)=O)CC | 46.1 ± 0.4 | -23.4 ± 0.4
C=CC(=C=C(C)O)CC -> C=C.C=CC#CC(C)O | 61.9 ± 0.4 | 32.7 ± 0.4
C=CC(=C=C(C)O)CC -> CC#C/C(=C\CO)CC | 69.7 ± 0.4 | 2.9 ± 0.4
C=C=C(C=C)C1=C(N)COC1 -> C=CC(C=C)=C1COCC1=N | 22.5 ± 0.8 | -11.7 ± 0.8
C=C=C(C=C)C1=C(N)COC1 -> C=C=C(C=C)[C@@]12COC[C@@H]1N2 | 76.1 ± 0.8 | 14.8 ± 0.8
CC[C@@H](C)C[C@@H](Cl)C(C)(C)Br -> Br.C=C(C)[C@H](Cl)C[C@H](C)CC | 53.3 ± 0.8 | 22.1 ± 0.8
CC[C@@H](C)C[C@@H](Cl)C(C)(C)Br -> CCC(C)/C=C\C(C)(C)Br.Cl | 62.1 ± 0.8 | 21.5 ± 0.8
CC[C@@H](C)C[C@@H](Cl)C(C)(C)Br -> C/C=C\C.CC(Cl)C(C)(C)Br | 96.9 ± 2.1 | 22.6 ± 0.8
OC1=CN1 -> N=C[C]O | 19.1 ± 0.3 | -11.6 ± 0.3
OC1=CN1 -> N=C=CO | 19.8 ± 2.0 | -40.4 ± 0.3
OC1=CN1 -> N=CC=O | 64.0 ± 0.3 | -62.5 ± 0.3
CC1=N[C@@]2(C)O[C@H]2CC1 -> CC1=CCC(O)C(C)=N1 | 43.2 ± 0.6 | -7.4 ± 0.6
CC1=N[C@@]2(C)O[C@H]2CC1 -> CC1=NC(C)C(=O)CC1 | 49.8 ± 2.1 | -17.3 ± 0.6
CC1=N[C@@]2(C)O[C@H]2CC1 -> C=C1N=C(C)CCC1O | 55.0 ± 0.6 | -7.8 ± 0.6
CC1=N[C@@]2(C)O[C@H]2CC1 -> C=CO/C(C)=N\C(=C)C | 57.9 ± 0.6 | 17.5 ± 0.6
CC1=N[C@@]2(C)O[C@H]2CC1 -> CC1=CCCOC(C)=N1 | 81.4 ± 0.6 | -4.1 ± 0.6
CC[SiH](C)N1NP1 -> CC[SiH](C)[NH+]1N[P-]1 | 45.9 ± 0.5 | 26.6 ± 0.5
CC[SiH](C)N1NP1 -> CC[SiH](C)N1[NH2+][P-]1 | 49.6 ± 0.5 | 28.5 ± 0.5
CC[SiH](C)N1NP1 -> CC[SiH2]C.N1=PN1 | 62.8 ± 0.6 | 49.9 ± 0.5
CC[SiH](C)N1NP1 -> C[SiH]1CCPNN1 | 83.3 ± 0.6 | -19.2 ± 0.5
C/C=C(Cl)/C(=C\C)CC -> C=C/C(CC)=C(/Cl)CC | 39.5 ± 0.7 | 0.3 ± 0.6
C/C=C(Cl)/C(=C\C)CC -> C/C=C(\Cl)C1(CC)CC1 | 74.8 ± 0.6 | 6.9 ± 0.6
C/C=C(Cl)/C(=C\C)CC -> C/C=C1/CC[C@@H](C)[C@@H]1Cl | 107.8 ± 0.6 | -14.4 ± 0.6
COC12CN1N2S -> C=N/C(=N\S)OC | 15.5 ± 2.1 | -61.4 ± 0.5
COC12CN1N2S -> C=C(/N=N/S)OC | 19.9 ± 0.5 | -38.4 ± 0.5
COC12CN1N2S -> COC1(S)CN=N1 | 25.6 ± 0.6 | -34.6 ± 0.5
CCc1oo[nH][nH]c1O -> CCC(=O)/C(O)=[NH+]\N[O-] | 1.5 ± 0.7 | -37.3 ± 0.7
C[C@@H]1O[C@H](C=O)C1(C)C -> C=C(C)C(C)O/C=C\O | 48.8 ± 0.4 | 8.2 ± 0.4
C[C@@H]1O[C@H](C=O)C1(C)C -> C=C(C)C(C)O/C=C/O | 59.0 ± 0.4 | 12.4 ± 0.4
C[C@@H]1O[C@H](C=O)C1(C)C -> CC=C(C)C.O=CC=O | 61.0 ± 0.4 | 13.1 ± 0.4
C[C@@H]1O[C@H](C=O)C1(C)C -> C=CC(C)(C)C(O)C=O | 63.6 ± 0.4 | -6.0 ± 0.4
C[C@@H]1O[C@H](C=O)C1(C)C -> CC(O)C(C)(C)C=C=O | 75.3 ± 0.4 | -8.7 ± 0.4